Computed reactions and barriers (electronic energies, gas phase; relative to the pair in contact; products in contact; closed-shell steps only; ±0.9 kcal/mol)

O=C1C=CC(=O)[CH:1]=C1Br.[O-]N=[O:2]>>O=N[O:2][CH:1]1C(=O)C=CC([O-])=C1Br
formed C1–O2
Ea = 8.5 kcal/mol   ΔE +5.1 kcal/mol

O=C1C=[CH:1]C(=O)C=C1Br.[O-]N=[O:2]>>O=N[O:2][CH:1]1C=C([O-])C(Br)=CC1=O
formed C1–O2
Ea = 8.7 kcal/mol   ΔE +7.8 kcal/mol

O=C1C=CC(=O)[C:1]([Br:2])=C1.[O-]N=[O:3]>>O=N[O:3][C:1]1=CC(=O)C=CC1=O.[Br-:2]
broken C1–Br2; formed C1–O3
Ea = 12.0 kcal/mol   ΔE -13.9 kcal/mol


N#CC1=[CH:1]C(=O)C=CC1=O.[O-]N=[O:2]>>N#CC1=C([O-])C=CC(=O)[CH:1]1[O:2]N=O
formed C1–O2
Ea = 2.5 kcal/mol   ΔE -2.5 kcal/mol


O=[C:1]1C=C[C:4](=[O:5])[CH:3]=[CH:2]1.O=[N+:6]=O>>O=[N+:6]([O-])[O:5][CH:4](/C=C\[C:1]#[O+])[C:3]#[CH:2]
broken C1–C2, C3–H7; formed C4–H7, O5–N6
Ea = 90.0 kcal/mol   ΔE +41.3 kcal/mol